Lowest calculated barriers found (gas phase, electronic energies; reactants and products apart; closed-shell steps only)

Reactions of ONC1=CCN1.S=C1CSCO1
- ON[C@@]12NC[C@@H]1[C@@]1(CSCO1)S2: Ea = 33 ± 4 kJ/mol, energy change -113 ± 4 kJ/mol  ([2+2] cycloaddition)
- ON(C1=CCN1)C1(S)CSCO1: Ea = 89 ± 4 kJ/mol, energy change -44 ± 4 kJ/mol  (addition)
- O/N=C1\NC[C@@H]1S[C@@H]1CSCO1: Ea = 91 ± 4 kJ/mol, energy change -140 ± 4 kJ/mol  (addition)
- ON[C@@]1([C@@]2(S)CSCO2)C=CN1: Ea = 144 ± 4 kJ/mol, energy change -56 ± 4 kJ/mol  (addition)
- OCSCC(=S)ONC1=CCN1: Ea = 187 ± 4 kJ/mol, energy change -32 ± 4 kJ/mol

Reactions of O=CC[C@@H](C[C@H]1CO1)C(F)(F)F
- CC(=O)CC(CC=O)C(F)(F)F: Ea = 267 ± 9 kJ/mol, energy change -127 ± 4 kJ/mol
- O=CCCC(CC=O)C(F)(F)F: Ea = 269 ± 9 kJ/mol, energy change -91 ± 4 kJ/mol

Reactions of CC(=O)CC(C=O)CC=O
- C[C@@]1(O)C[C@H](C=O)C=CO1: Ea = 158 ± 2 kJ/mol, energy change +1 ± 2 kJ/mol
- CC1(O)CC(CC=O)=CO1: Ea = 183 ± 2 kJ/mol, energy change +14 ± 2 kJ/mol
- CC(=O)C[C@@H]1C=CO[C@@H]1O: Ea = 184 ± 2 kJ/mol, energy change +7 ± 2 kJ/mol
- CC(=O)CC1=COC(O)C1: Ea = 186 ± 2 kJ/mol, energy change +4 ± 2 kJ/mol
- C=C1C[C@@H](CC=O)[C@@H](O)O1: Ea = 200 ± 2 kJ/mol, energy change +16 ± 2 kJ/mol
- C[C@@H]1C[C@@H](C=O)CC(=O)O1: Ea = 232 ± 2 kJ/mol, energy change -63 ± 2 kJ/mol
- C=C(O)CC(C=O)CC=O: Ea = 293 ± 2 kJ/mol, energy change +53 ± 2 kJ/mol  ([1,3] hydrogen shift)
- CC(=O)CC(C=O)/C=C/O: Ea = 297 ± 2 kJ/mol, energy change +32 ± 2 kJ/mol  ([1,3] hydrogen shift)

Reactions of C=CC(/C=C(\C)O)CN
- C/C=C\C=C(/C)O.C=N: Ea = 215 ± 3 kJ/mol, energy change +70 ± 3 kJ/mol
- C=C/C=C/C(C)O.C=N: Ea = 233 ± 3 kJ/mol, energy change +93 ± 3 kJ/mol
- CC(=O)[C@@H]1[C@@H](C)[C@@H]1CN: Ea = 241 ± 3 kJ/mol, energy change -42 ± 3 kJ/mol
- C/C(O)=C\C1(CN)CC1: Ea = 289 ± 3 kJ/mol, energy change +20 ± 3 kJ/mol
- C=CC(=C)/C=C(\C)O.N: Ea = 297 ± 3 kJ/mol, energy change +39 ± 3 kJ/mol  (loss of ammonia)

Reactions of C=C1NC(O)O1.CSC(N)P
- CS[C@@H](P)N[C@@]1(C)N[C@H](O)O1: Ea = 187 ± 3 kJ/mol, energy change -93 ± 3 kJ/mol  (addition)

Reactions of C=C1CC(=S)O1.CC(Br)C(F)=S
- C[C@@H](Br)[C@](F)(S)CC1=CC(=S)O1: Ea = 129 ± 4 kJ/mol, energy change -32 ± 4 kJ/mol  (addition)
- C=C1C=C(S[C@@](F)(S)[C@@H](C)Br)O1: Ea = 132 ± 4 kJ/mol, energy change +35 ± 4 kJ/mol  (addition)

Reactions of C1=NC=CCN=1.C=CCC(=C)C
- C=C(C)C[C@@H]1C[C@]12N=C[C@H]1CN12: Ea = 5 ± 4 kJ/mol, energy change -150 ± 4 kJ/mol
- C=C(C)/C=C\CC1CCN=C=N1: Ea = 142 ± 4 kJ/mol, energy change -125 ± 4 kJ/mol  (addition)
- C=CC/C(C)=C\C1=NCCC=N1: Ea = 244 ± 4 kJ/mol, energy change -259 ± 4 kJ/mol  (addition)

Reactions of CCO[C@@H](S)[Si@]1(N)CN(C)O1
- C=[N+](C)[Si@](N)([O-])[C@H](S)OCC: Ea = 94 ± 3 kJ/mol, energy change -168 ± 3 kJ/mol
- CCOC(S)[Si](=N)ON(C)C: Ea = 328 ± 3 kJ/mol, energy change +138 ± 3 kJ/mol